CC(C)(C)/C=C/C#N with 5 partners: lowest calculated barriers found (gas phase, no zero-point energy; relative to separate molecules; closed-shell steps only; machine-learned potential)

barrier and reaction energy in kcal/mol
hydrogen fluoride → CC(C)(C)CC(F)C#N   58.0 ± 0.6   -5.3 ± 0.6
pyrrole → CC(C)(C)/C=C/C(=N)n1cccc1   61.6 ± 0.9   -8.2 ± 0.9
ethanol → CC(O)C(=N)/C=C/C(C)(C)C   80.7 ± 2.1   -12.1 ± 0.8
dimethylborane → CB(C)/N=C\C=C\C(C)(C)C   11.0 ± 0.8   -37.6 ± 0.8
hydrogen peroxide → CC(C)(C)C(CC#N)OO   42.0 ± 0.7   -17.6 ± 0.7